[1,3] hydrogen shift, calculated (gas phase, electronic energies; closed-shell steps only)

barrier in kJ/mol
C[BH2-]/[NH+]=C/C | CBNCC | 104 ± 2
C/N=C(\C)[C@H](N=S)[C@@H](C)N | C/N=C(C)/C(=N/S)C(C)N | 247 ± 9
CC1=NNCCC1 | C=C1CCCNN1 | 300 ± 2
CC(C#N)NC=O | CC(C#N)/N=C/O | 199 ± 2
C[C@H](S)/C(N)=N\[C@H](N)S | C[C@H](S)C(=N)N[C@H](N)S | 190 ± 3
C=C(C)C[C@H](N)[C@H](C)S | C=C(C)CC([NH3+])[C-](C)S | 292 ± 3